Isomers, calculated energies in kJ/mol (gas phase, no zero-point energy; best shapes found)

| isomer | energy |
|---|---|
| Cc1ccc(-c2ncccc2S)cc1 | 0 |
| CC1=CC=C2c3ncccc3SC2C1 | 33 ± 4 |
| CC1=C[C@@H]2Sc3cccnc3[C@H]2C=C1 | 74 ± 4 |

| isomer | energy |
|---|---|
| C#Cc1ccccn1 | 0 |
| C=C1C2=CC=CN=C12 | 181 ± 2 |
| C1=CC2C=CC=1N=C2 | 327 ± 2 |

| isomer | energy |
|---|---|
| N=C1OC=CC1=O | 0 |
| N#C/C(O)=C\C=O | 26 ± 2 |
| N#CC(O)C=C=O | 58 ± 2 |
| N#CC(O)=C=CO | 133 ± 2 |

| isomer | energy |
|---|---|
| C=CC(=O)/C(N)=C(/F)ON | 0 |
| C=CC(=O)/C(N)=C(\F)ON | 5 ± 3 |
| C/C=C1/OC(F)(ON)C1=N | 26 ± 3 |
| C=CC1=C(N)C(F)(ON)O1 | 63 ± 3 |
| C=CC(=C=N)OC(F)ON | 87 ± 3 |

| isomer | energy |
|---|---|
| C=C(C)c1ncccc1ON=O | 0 |
| C=C(C)c1ncccc1[N+](=O)[O-] | 11 ± 4 |
| CC1=c2ncccc2=[N+]([O-])OC1 | 67 ± 4 |
| CC1=C[N+]([O-])(O)c2cccnc21 | 68 ± 4 |
| C=C=C1N=CC=C/C1=[N+](\[O-])OC | 237 ± 4 |

| isomer | energy |
|---|---|
| C=C/C(=N\C=P)OC | 0 |
| C=C1C(OC)=NC1P | 38 ± 2 |
| C#C/C(=N\CP)OC | 90 ± 2 |
| C=C=C(/N=C/P)OC | 118 ± 2 |